Calculated reaction energies (gas phase, no zero-point energy; reactants and products apart; closed-shell steps only; machine-learned potential)

C/C(N)=C/O.N=C1CNN1

| product | reaction energy (kcal/mol) | kind |
|---|---|---|
| C[C@](N)(C=O)[C@@]1(N)CNN1 | -21.1 ± 0.7 | addition |
| CC(=N)[C@H](O)[C@]1(N)CNN1 | -18.3 ± 0.7 | addition |
| C[C@H](N)[C@@H](O)NC1=NNC1 | -22.5 ± 0.7 | addition |
| C[C@](N)(C=O)N[C@@H]1CNN1 | -10.7 ± 0.7 | addition |

---

C/C=N/C(C#CF)=N/COC

| product | reaction energy (kcal/mol) | kind |
|---|---|---|
| C/C=N/C(=C=CF)/N=C/OC | -24.4 ± 0.8 | [1,5] hydrogen shift |
| C/C=N/C(=C=CF)/N=C\OC | -17.5 ± 0.8 | [1,5] hydrogen shift |
| C=NC(=C=C(F)OC)/N=C/C | -14.0 ± 0.8 | [1,5] shift of a group |
| C=CN/C(C#CF)=N/COC | -0.8 ± 0.8 | [1,3] hydrogen shift |

---

CNC(C)C/C(N)=C(/C)O

| product | reaction energy (kcal/mol) | kind |
|---|---|---|
| CC(=O)[C@](C)(N)C[C@@H](C)N | -19.6 ± 0.7 |  |
| C=CC/C(N)=C(/C)O.CN | 22.6 ± 0.7 | loss of methylamine |
| C.CNC(C)CC(N)=C=O | 24.1 ± 0.7 | loss of methane |
| C.C/N=C/C/C(N)=C(/C)O | 11.2 ± 0.7 | loss of methane |

---

C#CSSSC.CC(O)(P)CO

| product | reaction energy (kcal/mol) | kind |
|---|---|---|
| CSSS[C]CPC(C)(O)CO | -6.1 ± 0.8 | addition |
| CSSS/C=C/OCC(C)(O)P | -35.2 ± 0.8 | addition |
| CSSS/C=C/OC(C)(P)CO | -31.0 ± 0.8 | addition |
| C=C(OC(C)(P)CO)SSSC | -27.5 ± 0.8 | addition |

---

C/C=C/C(=C=O)COCl

| product | reaction energy (kcal/mol) | kind |
|---|---|---|
| CC1C=C(COCl)C1=O | 2.3 ± 0.6 | ring closure (ring of 4) |
| CC(Cl)/C=C1\COC1=O | -53.7 ± 0.6 |  |
| C/C=C/C(=C=O)OCCl | -19.7 ± 0.6 |  |
| C=CC1C(O)=C1COCl | 43.4 ± 0.6 |  |

---

CC1=C(S)SC1

| product | reaction energy (kcal/mol) | kind |
|---|---|---|
| C=C(C)C(=S)S | -6.7 ± 0.4 | ring opening |
| CC1CSC1=S | -12.1 ± 0.4 |  |
| C=C1CSC1=S.[H][H] | 24.2 ± 0.4 | loss of hydrogen |
| CC(=C=S)CS | 4.0 ± 0.4 |  |

---

N=NC#C/C(O)=C\O

| product | reaction energy (kcal/mol) | kind |
|---|---|---|
| N=NC=C=C(O)C=O | -11.1 ± 0.6 | [1,5] hydrogen shift |
| OC1=C=C=NNC1O | 22.9 ± 0.6 | ring closure (ring of 6) |

---

CC[C@H](C)[C@](C)(O)N=C=O

| product | reaction energy (kcal/mol) | kind |
|---|---|---|
| CCC(C)C(C)=O.N#CO | 31.9 ± 0.7 |  |
| CCC(C)C(C)=O.N=C=O | 7.3 ± 0.7 | loss of isocyanic acid |
| C/C(O)=N/C=O.C=CCC | 25.0 ± 0.7 |  |
| CC/C(C)=C(\C)N=C=O.O | 12.9 ± 0.7 | loss of water |
| CC(=O)N=C=O.CCCC | 6.5 ± 0.7 |  |
| C[C@H]1C(=O)N[C@@](C)(O)[C@H]1C | -14.5 ± 0.7 |  |

---

CC1(N=S)N=N1.CSC1=C(O)C1

| product | reaction energy (kcal/mol) | kind |
|---|---|---|
| CSC1(SNC2(C)N=N2)C=C1O | -39.6 ± 0.9 | addition |
| C/[S+]=C1\CC1(O)N([S-])C1(C)N=N1 | -17.7 ± 2.2 | addition |
| C/S(=N/C1(C)N=N1)SC1=C(O)C1 | -17.1 ± 0.8 |  |

---

C#C[C@](S)(C1=COC1)[Si@H](C)Br

| product | reaction energy (kcal/mol) | kind |
|---|---|---|
| C#C[C@](S)(C(=C)C=O)[Si@H](C)Br | -28.0 ± 0.8 | ring opening |
| C#CC(S)(C#C)[SiH](C)Br.C=O | 22.6 ± 0.8 | retro-[2+2] cycloaddition |